Isomers, calculated energies in kcal/mol (gas phase, no zero-point energy; best shapes found; from a machine-learned potential)

S=C=CC=S  0.0
S=CC1=CS1  30.9 ± 0.3
[S-]C1=C[S+]=C1  45.9 ± 2.1

---

CC[Si@]12CC[C@H](OC1)OC2  0.0
CC[Si@@]12COC[C@@H](C1)OC2  4.3 ± 0.7
CC[Si]1(CO)CC=COC1  5.3 ± 0.7

---

CC1=C/C(=C/F)CC1  0.0
CC1=CC(CF)=CC1  0.7 ± 0.6
CC1=CC(CF)C=C1  1.4 ± 0.6
C=C1C(C)=CC1CF  26.7 ± 0.6
C[C@@]12C=C(CF)[C@@H]1C2  47.3 ± 0.6

---

CS(=O)(=O)Cc1cccc(CC=O)c1  0.0
CS(=O)(=O)Cc1cccc(C2CO2)c1  21.1 ± 1.0
C=S(=O)(O)Cc1cccc(C2CO2)c1  67.7 ± 1.0